Computed activation energies (electronic energies, gas phase; machine-learned potential, ±4 kJ/mol)

Start: CC#CNC(=O)Nc1cccs1

| product | barrier (kJ/mol) | kind |
|---|---|---|
| CC#C/N=C(\[O-])[NH2+]c1cccs1 | 199 | [1,3] hydrogen shift |
| CC#CN.O=C=Nc1cccs1 | 201 |  |
| CC=C=NC(=O)Nc1cccs1 | 291 |  |